Isomers, calculated energies in kJ/mol (gas phase, electronic energies; best shapes found)

| isomer | energy |
|---|---|
| CNB(C)C(=O)NC | 0 |
| CNC(=O)[B-]1(C)C[NH2+]1 | 93 ± 2 |
| C/N=C(/O)[B-]1(C)C[NH2+]1 | 158 ± 2 |
| COC(=N)[B-]1(C)C[NH2+]1 | 167 ± 2 |
| CNC1(O)C2[NH2+][B-]21C | 303 ± 2 |

| isomer | energy |
|---|---|
| S=CC1(Cl)CS1 | 0 |
| Cl[C@@H]1S[C@@]12CS2 | 22 ± 2 |
| S/C(Cl)=C1\CS1 | 28 ± 2 |

| isomer | energy |
|---|---|
| O=C=C1OC=NCCS1 | 0 |
| N=C1COC(=C=O)SC1 | 5 ± 3 |
| O=C=C1O[C@@H]2N[C@H]2CS1 | 210 ± 3 |

| isomer | energy |
|---|---|
| C#CC(O)F | 0 |
| OC=C=CF | 20 ± 2 |
| C=C1OC1F | 26 ± 1 |

| isomer | energy |
|---|---|
| SC1CCSC1 | 0 |
| C=C(S)CCS | 69 ± 2 |
| CCSCC=S | 76 ± 2 |
| CSCCC=S | 80 ± 2 |

| isomer | energy |
|---|---|
| C=C[C@]12OC[C@](O)(CS1)[C@H]2C | 0 |
| C=C=C1SC[C@@](O)(CO)[C@H]1C | 61 ± 3 |
| C=C=C(SC)C(C)C(=O)CO | 94 ± 3 |
| C=C=C(CC)SCC(=O)CO | 98 ± 3 |
| C=CC(O)(CO)CSC#CC | 154 ± 3 |